Isomers, calculated energies in kcal/mol (electronic energies, gas phase; best shapes found; ±0.7 kcal/mol)

isomer,energy
C=NN(C)C(=O)Cl,0
CC/N=N/C(=O)Cl,7
O/C(Cl)=N\N1CC1,24
CCN(Cl)N=C=O,27

isomer,energy
C[C@H](Cl)[C@H]1OCC[C@@H]1CN,0
CO[C@H]1[C@H](CN)CC[C@@H]1Cl,6
C=C([C@H](O)[C@H](C)Cl)[C@H](C)N,7
C=C(CNC)[C@H](O)[C@H](C)Cl,14
CO[C@@H]1[C@@H](Cl)C[C@@]1(C)CN,21
C=C(CN)[C@H](OC)[C@H](C)Cl,21

isomer,energy
F[C@]1(Cl)CCCC[C@H]1CBr,0
F[C@@H]1[C@H](CBr)CCC[C@@H]1Cl,3
CCCC/C(CBr)=C(/F)Cl,29

isomer,energy
NP1N=C(Cl)CC1(O)NS,0
C=C(Cl)NP(=[NH2+])=C([O-])NS,4
C=C(Cl)NP(N)/C(O)=N\S,15
C/C(Cl)=[NH+]\P(N)/C([O-])=N/S,22